Easiest reactions found, calculated (gas phase, electronic energies; reactants and products apart; closed-shell steps only)

reactant: C=C1C/C(=C/O)OCC1Cl
product: C[C@]12C[C@@]1(C=O)OC[C@H]2Cl
barrier: 262 ± 3 kJ/mol
reaction energy: 1 ± 3 kJ/mol

reactant: C=C1C/C(=C/O)OCC1Cl
product: C[C@]12C[C@@]1(C=O)OC[C@@H]2Cl
barrier: 268 ± 3 kJ/mol
reaction energy: 5 ± 3 kJ/mol

reactant: C=C1C/C(=C/O)OCC1Cl
product: O=C1C[C@]2(C[C@H]1O)C[C@H]2Cl
barrier: 274 ± 9 kJ/mol
reaction energy: -34 ± 3 kJ/mol

reactant: C=C1C/C(=C/O)OCC1Cl
product: C=C(CC(=O)C=O)C(C)Cl
barrier: 302 ± 9 kJ/mol
reaction energy: -20 ± 3 kJ/mol

reactant: C=C1C/C(=C/O)OCC1Cl
product: C=C(Cl)C(=C)C/C(O)=C/O
barrier: 333 ± 3 kJ/mol
reaction energy: 41 ± 3 kJ/mol

---

reactant: CC1=C(N)N(C)OCN1
product: C/N=C(\N)C(C)=N.C=O
barrier: 54 ± 3 kJ/mol
reaction energy: -107 ± 3 kJ/mol

reactant: CC1=C(N)N(C)OCN1
product: C=N/C(C)=C(/N)N(C)O
barrier: 231 ± 3 kJ/mol
reaction energy: 39 ± 3 kJ/mol

---

reactant: CC/C(=N\C)C(C)(C)N
product: C=C(C)/C(CC)=N/C.N
barrier: 333 ± 3 kJ/mol
reaction energy: 58 ± 3 kJ/mol

reactant: CC/C(=N\C)C(C)(C)N
product: C=NC(CC)=C(C)C.N
barrier: 343 ± 3 kJ/mol
reaction energy: 71 ± 3 kJ/mol

reactant: CC/C(=N\C)C(C)(C)N
product: C.C=NC(=C)C(C)(C)N
barrier: 347 ± 9 kJ/mol
reaction energy: 85 ± 3 kJ/mol

---

reactant: C=NC1CC1=C.S=CC1CN1
product: C=N[C@H]1C[C@]1(C)N1C[C@@H]1C=S
barrier: 225 ± 3 kJ/mol
reaction energy: -135 ± 3 kJ/mol